Computed activation energies (gas phase, no zero-point energy; relative to separate molecules; closed-shell steps only; from a machine-learned potential)

CC1NC([SiH3])=C(Cl)N1
1. CC1[N-]C(Cl)=C([SiH3])[NH2+]1; Ea = 57.9 ± 0.6 kcal/mol  (hydrogen shift)
2. CC1N=C([SiH3])[C-](Cl)[NH2+]1; Ea = 61.5 ± 0.6 kcal/mol  (hydrogen shift)
3. C/C=N\C([SiH3])C(=N)Cl; Ea = 68.5 ± 0.6 kcal/mol
4. C/C=N/C([SiH3])C(=N)Cl; Ea = 68.5 ± 0.6 kcal/mol
5. CC1N=C([SiH3])C(Cl)=N1.[H][H]; Ea = 70.2 ± 0.6 kcal/mol  (loss of hydrogen)
6. C=CN/C([SiH3])=C(\N)Cl; Ea = 72.5 ± 0.6 kcal/mol
7. C=CNC(Cl)C(=N)[SiH3]; Ea = 74.0 ± 2.1 kcal/mol
8. C=CNC([SiH3])C(=N)Cl; Ea = 74.0 ± 0.6 kcal/mol

* * *

C1OP[C@H]2O[C@@H]12.CS/C(C)=N\N
1. C1O[P-][C@H]2O[C@@H]12.CSC(C)N=[NH2+]; Ea = 37.0 ± 2.2 kcal/mol  (hydrogen transfer between molecules)

* * *

CC(O)SCCl.O/C=C\NS
1. C[C@H](O)SC[C@H](C=O)NS.Cl; Ea = 33.1 ± 0.8 kcal/mol
2. C[C@H](O[C@H](O)CNS)SCCl; Ea = 43.5 ± 0.8 kcal/mol  (addition)

* * *

C=C(C)C(C/C=C\F)C(C)=O
1. C=CC(F)C/C(C)=C\C(C)=O; Ea = 44.8 ± 0.8 kcal/mol  ([3,3] sigmatropic shift)
2. CC(=O)[C@H]1C[C@H]2[C@@H](F)C[C@]21C; Ea = 52.8 ± 2.1 kcal/mol
3. C=C(C)[C@H]1C[C@H](CF)OC1=C; Ea = 61.9 ± 0.8 kcal/mol
4. C=C(C)[C@H]1CC[C@@H](F)OC1=C; Ea = 66.2 ± 0.8 kcal/mol
5. C=C=CF.CC(=O)C=C(C)C; Ea = 68.4 ± 0.8 kcal/mol
6. C=C1CO[C@H](C)[C@@H]1C/C=C\F; Ea = 83.4 ± 2.1 kcal/mol

* * *

CC1=C(S)C(=N)C1
1. CC1=C([S-])C(=[NH2+])C1; Ea = 20.3 ± 0.5 kcal/mol  ([1,4] hydrogen shift)
2. C=C(C)C(S)=C=N; Ea = 33.8 ± 0.5 kcal/mol  (ring opening)
3. CC1(C=S)CC1=N; Ea = 59.0 ± 2.1 kcal/mol
4. C=C1CC(N)=C1S; Ea = 77.1 ± 0.5 kcal/mol  ([1,5] hydrogen shift)

* * *

CCC(C)(OC)SCC=C=O
1. C/C=C(\C)SCC=C=O.CO; Ea = 74.0 ± 0.8 kcal/mol  (loss of methanol)
2. C=CC(=O)CC.COC(C)=S; Ea = 75.3 ± 0.8 kcal/mol
3. C/C=C(/C)SCC=C=O.C=O.[H][H]; Ea = 79.2 ± 0.8 kcal/mol

* * *

N/N=C\CO
1. C=CN=N.O; Ea = 43.3 ± 0.4 kcal/mol  (loss of water)
2. NN[C]CO; Ea = 79.7 ± 0.3 kcal/mol  ([1,2] hydrogen shift)

* * *

COPC1(CS)COC=C1C
1. COP[C@]12CO[C@H](SC1)[C@H]2C; Ea = 46.4 ± 0.8 kcal/mol
2. CO[P-][C@]1(CS)C[O+]=C[C@H]1C; Ea = 52.9 ± 2.2 kcal/mol  ([1,3] hydrogen shift)
3. COPC/C(CS)=C(/C)C=O; Ea = 53.9 ± 0.8 kcal/mol
4. COP[C@]1(CS)C=[O+][CH-][C@@H]1C; Ea = 70.2 ± 0.8 kcal/mol  (hydrogen shift)